Lowest calculated barriers found (gas phase, electronic energies; ±0.8 kcal/mol)

**C=C(O)C1(NC=O)CC(=S)C1**

| product | reaction energy (kcal/mol) | barrier (kcal/mol) | kind |
|---|---|---|---|
| O=C1CC(O)NC12CC(=S)C2 | -2 | 48 |  |
| CC(=O)C1(NC=O)CC(=S)C1 | -12 | 58 | [1,3] hydrogen shift |
| C[C@]1(O)[C@@H]2C(=S)C[C@@]21NC=O | 11 | 71 |  |
| O=C1COCNC12CC(=S)C2 | 10 | 76 |  |
| C=C(O)/C(CC(C)=S)=N/C=O | 4 | 99 |  |